Lowest calculated barriers found (gas phase, no zero-point energy; products apart; closed-shell steps only)

CC(N)C1=C=CC=CC1
  C[C@@H]1N[C@]12C=CC=CC2   ΔE = -31.9 ± 0.6 kcal/mol; barrier 27.8 ± 2.1 kcal/mol
  C[C@@H](N)[C@H]1C=CC#CC1   ΔE = 16.9 ± 0.6 kcal/mol; barrier 73.0 ± 0.6 kcal/mol
  C[C@@H](N)[C@]12C=C1C=CC2   ΔE = 14.9 ± 0.6 kcal/mol; barrier 78.4 ± 0.6 kcal/mol

C=CC(C)(CC=N)C(=C)C
  C=C[C@@]1(C)C[C@@H](N)CC1=C   ΔE = -12.2 ± 0.7 kcal/mol; barrier 44.0 ± 0.7 kcal/mol
  C=C1C[C@@H](C)[C@]1(C)CC=N   ΔE = 1.2 ± 0.7 kcal/mol; barrier 66.3 ± 2.1 kcal/mol
  C=CC(C)(/C=C/N)C(=C)C   ΔE = 2.2 ± 0.7 kcal/mol; barrier 68.1 ± 0.7 kcal/mol
  C=C(C)C1(C)C=CNCC1   ΔE = -15.3 ± 0.7 kcal/mol; barrier 72.6 ± 2.1 kcal/mol
  C[C@@H]1CC=C[C@]1(C)CC=N   ΔE = -18.1 ± 0.7 kcal/mol; barrier 105.2 ± 0.7 kcal/mol

COCC(C)(C)CC(C)(C)N
  COCC(C)(C)C=C(C)C.N   ΔE = 14.7 ± 0.8 kcal/mol; barrier 74.1 ± 0.8 kcal/mol
  C=O.CC(C)(C)CC(C)(C)N   ΔE = 9.9 ± 0.8 kcal/mol; barrier 86.7 ± 0.8 kcal/mol
  CC(C)=N.COCC(C)(C)C   ΔE = 10.8 ± 0.8 kcal/mol; barrier 96.2 ± 0.8 kcal/mol